Isomers, calculated energies in kcal/mol (electronic energies, gas phase; best shapes found)

CCC1=C(C#N)SCC1 < N=C1CCC2=C1SCC2 < C/C=C(/CC)C(=S)C#N < C=CC(CC)C(=S)C#N < CCC1=CCSC1=C=N < CCC1(C(=S)C#N)CC1
0.0, 0.1 ± 0.6, 20.4 ± 0.6, 24.7 ± 0.6, 25.1 ± 0.6, 25.8 ± 0.6

C=C[C@@H]1[C@@H]2C[C@]12CO < C/C=C\C1C=C1CO < C/C=C\C1(CO)C=C1
0.0, 6.2 ± 0.3, 8.8 ± 0.3

CC1(N)ONCS1 < CC(=N)SCNO < CC(=N)ONCS
0.0, 6.3 ± 0.5, 6.4 ± 0.5

CC(C)(O)C(N)=S < CC(C)(S)C(=N)O < CC(C)(O)C(=N)S
0.0, 7.8 ± 0.5, 11.6 ± 0.5

C[C@@H]1C[C@](C)(O)CO1 < CC(=O)COC(C)C < C=C(O)COC(C)C < C/C(O)=C\OC(C)C
0.0, 6.3 ± 0.3, 16.4 ± 0.3, 16.7 ± 0.3

C=C1SC(O)(O)C(O)C1=O < C=C(S)C(=O)C(O)=C(O)O < CC(=S)C(=O)C(O)=C(O)O < OC(O)=C(O)/C(O)=C1\CS1
0.0, 6.4 ± 0.7, 7.7 ± 0.7, 34.5 ± 0.7